Computed reactions, easiest found (electronic energies, gas phase; reactants and products apart; closed-shell steps only; from a machine-learned potential)

reactant: C=C=C.Nc1ccccc1
product: C=C1C[C@H]2C=C[C@]1(N)C=C2
reaction energy: -7.2 ± 0.8 kcal/mol
barrier: 34.2 ± 0.7 kcal/mol

reactant: C=C=C.Nc1ccccc1
product: C=CCC1C=CC=CC1=N
reaction energy: -7.3 ± 0.7 kcal/mol
barrier: 44.9 ± 0.7 kcal/mol

reactant: C=C=C.Nc1ccccc1
product: C=C=CC1(N)C=CCC=C1
reaction energy: 14.5 ± 0.7 kcal/mol
barrier: 63.0 ± 0.7 kcal/mol

reactant: OCCCF
product: C=C.C=O.F
reaction energy: 34.0 ± 0.4 kcal/mol
barrier: 59.9 ± 0.4 kcal/mol

reactant: OCCCF
product: C=CCO.F
reaction energy: 14.0 ± 0.4 kcal/mol
barrier: 62.9 ± 0.4 kcal/mol

reactant: OCCCF
product: C=CCF.O
reaction energy: 13.7 ± 0.3 kcal/mol
barrier: 69.7 ± 0.3 kcal/mol

reactant: OCCCF
product: C1COC1.F
reaction energy: 24.7 ± 0.3 kcal/mol
barrier: 73.7 ± 0.4 kcal/mol

reactant: OCCCF
product: CC1CO1.F
reaction energy: 22.0 ± 0.4 kcal/mol
barrier: 75.8 ± 0.4 kcal/mol

reactant: OCCCF
product: CCC=O.F
reaction energy: -0.2 ± 0.4 kcal/mol
barrier: 76.4 ± 0.4 kcal/mol

reactant: OCCCF
product: F.OC1CC1
reaction energy: 20.1 ± 0.4 kcal/mol
barrier: 89.7 ± 0.3 kcal/mol

reactant: OCCCF
product: CC(F)CO
reaction energy: -4.4 ± 0.3 kcal/mol
barrier: 89.8 ± 0.4 kcal/mol

reactant: OCCCF
product: O=CCCF.[H][H]
reaction energy: 25.4 ± 0.3 kcal/mol
barrier: 91.2 ± 0.4 kcal/mol

reactant: OCCCF
product: C=O.CCF
reaction energy: 18.3 ± 0.3 kcal/mol
barrier: 95.0 ± 0.4 kcal/mol

reactant: OCCCF
product: C=CO.CF
reaction energy: 22.9 ± 0.3 kcal/mol
barrier: 95.6 ± 0.3 kcal/mol

reactant: OCCCF
product: CC(O)CF
reaction energy: -3.7 ± 0.3 kcal/mol
barrier: 104.4 ± 0.3 kcal/mol

reactant: OCCCF
product: C=C.OCF
reaction energy: 23.0 ± 0.3 kcal/mol
barrier: 113.0 ± 0.4 kcal/mol

reactant: C=C=COc1ccccc1.[N-]=[N+]=N
product: C=C1NN=NC1Oc1ccccc1
reaction energy: -42.4 ± 0.9 kcal/mol
barrier: 24.0 ± 0.9 kcal/mol

reactant: C=C=COc1ccccc1.[N-]=[N+]=N
product: C=C=CO[C@@]12C=CC=C[C@@H]1N=NN2
reaction energy: 5.1 ± 0.9 kcal/mol
barrier: 37.8 ± 0.9 kcal/mol

reactant: C=C=CC=C.CO
product: C=C(/C=C\C)OC
reaction energy: -32.5 ± 0.3 kcal/mol
barrier: 38.6 ± 0.4 kcal/mol

reactant: C=C=CC=C.CO
product: C=CCC(=C)OC
reaction energy: -30.3 ± 0.3 kcal/mol
barrier: 50.0 ± 0.3 kcal/mol

reactant: C=C=CC=C.CO
product: C=C/C=C/COC
reaction energy: -27.3 ± 0.3 kcal/mol
barrier: 51.7 ± 0.3 kcal/mol

reactant: C=C=CC=C.CO
product: C=C=CC(C)OC
reaction energy: -16.3 ± 0.3 kcal/mol
barrier: 52.6 ± 0.3 kcal/mol

reactant: C=C=CC=C.CO
product: C=C=CCCOC
reaction energy: -13.3 ± 0.3 kcal/mol
barrier: 55.6 ± 0.3 kcal/mol

reactant: C[SiH2]N1CN1.O=C/C=C\F
product: C[SiH2]N1CN1C(F)CC=O
reaction energy: -24.8 ± 0.7 kcal/mol
barrier: 38.8 ± 0.7 kcal/mol

reactant: C[SiH2]N1CN1.O=C/C=C\F
product: C[SiH](O/C=C/CF)N1CN1
reaction energy: -46.8 ± 0.7 kcal/mol
barrier: 54.4 ± 0.7 kcal/mol

reactant: FC1ONC1=S.SC/C=C1\CO1
product: F[C@@H]1ON[C@]1([S-])[C@@H](CS)C1=[O+]C1
reaction energy: 16.0 ± 0.9 kcal/mol
barrier: 24.2 ± 0.8 kcal/mol

reactant: COCC(O)CF
product: COCC(C)=O.F
reaction energy: -1.3 ± 0.5 kcal/mol
barrier: 67.5 ± 0.5 kcal/mol

reactant: COCC(O)CF
product: C=C(O)COC.F
reaction energy: 8.3 ± 0.5 kcal/mol
barrier: 69.1 ± 0.5 kcal/mol

reactant: COCC(O)CF
product: CO/C=C/CF.O
reaction energy: 10.6 ± 0.5 kcal/mol
barrier: 77.5 ± 0.5 kcal/mol

reactant: COCC(O)CF
product: COC/C=C/F.O
reaction energy: 15.9 ± 0.5 kcal/mol
barrier: 79.2 ± 0.5 kcal/mol

reactant: COCC(O)CF
product: COC(CO)CF
reaction energy: 2.0 ± 0.5 kcal/mol
barrier: 88.0 ± 0.5 kcal/mol

reactant: COCC(O)CF
product: CF.COCC=O
reaction energy: 20.0 ± 0.5 kcal/mol
barrier: 92.0 ± 0.5 kcal/mol

reactant: COCC(O)CF
product: C=O.CC(O)CF
reaction energy: 8.3 ± 0.5 kcal/mol
barrier: 93.0 ± 2.1 kcal/mol

reactant: CC1(NC#CF)C=N1
product: CC1=NC1C(F)=C=N
reaction energy: -33.0 ± 0.6 kcal/mol
barrier: 20.7 ± 0.6 kcal/mol

reactant: CC1(NC#CF)C=N1
product: C/C(C=N)=N\C#CF
reaction energy: -31.3 ± 0.6 kcal/mol
barrier: 24.9 ± 2.1 kcal/mol

reactant: CC1(NC#CF)C=N1
product: [CH]/N=C(/C)NC#CF
reaction energy: 13.2 ± 0.6 kcal/mol
barrier: 37.2 ± 0.6 kcal/mol